Calculated barriers (gas phase, no zero-point energy; relative to separate molecules; closed-shell steps only)

{
  "reactant": "N#C[C@@H](N)C[C@H]1CO1",
  "reactions_kcal_mol": [
    {
      "product": "N#CC(N)CCC=O",
      "barrier": 63.4,
      "error": 2.1
    },
    {
      "product": "N#CC(N)/C=C\\CO",
      "barrier": 66.4,
      "error": 0.6
    },
    {
      "product": "N#C[C@@]1(N)C[C@H]1CO",
      "barrier": 74.8,
      "error": 0.6
    }
  ]
}

---

{
  "reactant": "FC1ONC1=S.FCP1CO1",
  "reactions_kcal_mol": [
    {
      "product": "FC1ON=C1S.FCP1CO1",
      "barrier": 22.6,
      "error": 0.8,
      "type": "hydrogen shift, carried by another molecule"
    }
  ]
}

---

{
  "reactant": "N#C[C@@H]1CC[C@@H]1N",
  "reactions_kcal_mol": [
    {
      "product": "N=C=CCCC=N",
      "barrier": 39.4,
      "error": 0.5
    },
    {
      "product": "N=C=CC/C=C/N",
      "barrier": 72.4,
      "error": 0.5
    },
    {
      "product": "N.N#CC1C=CC1",
      "barrier": 73.8,
      "error": 0.5,
      "type": "loss of ammonia"
    },
    {
      "product": "N=C1N[C@H]2CC[C@@H]12",
      "barrier": 93.2,
      "error": 0.5
    }
  ]
}

---

{
  "reactant": "N#CC(N)CCC(=O)O",
  "reactions_kcal_mol": [
    {
      "product": "NC1=C=NC(O)(O)CC1",
      "barrier": 76.3,
      "error": 0.6
    },
    {
      "product": "N=C1OC(O)=CCC1N",
      "barrier": 80.7,
      "error": 0.6
    },
    {
      "product": "CCC(N)C#N.O=C=O",
      "barrier": 80.9,
      "error": 0.6,
      "type": "loss of carbon dioxide"
    },
    {
      "product": "N#CC(N)CC=C=O.O",
      "barrier": 84.2,
      "error": 0.6,
      "type": "loss of water"
    }
  ]
}